Loss of hydrogen chloride, calculated (electronic energies, gas phase; products apart; closed-shell steps only; from a machine-learned potential, ±0.6 kcal/mol)

barrier, reaction energy in kcal/mol
CNC(Cl)(Br)N(C)C | C/N=C(/Br)N(C)C.Cl | 19.2 | 14.2
CS[C@@H](ON)[C@@](C)(Cl)CCO | C=C(CCO)C(ON)SC.Cl | 44.3 | 20.3
C[C@@H]([SiH3])C[C@H](O)Cl | CC([SiH3])CC=O.Cl | 35.5 | 11.1
CCOC(F)(Cl)CN | Cl.NCC1(F)CCO1 | 77.2 | 19.3
CP(N)[Si@@H](O)C[C@H](F)Cl | CP(N)[SiH](O)/C=C/F.Cl | 53.2 | 20.0
CC1(Cl)NC(=O)C1=S | C=C1NC(=O)C1=S.Cl | 43.9 | 18.9